Computed reactions and their energies (electronic energies, gas phase; products apart; closed-shell steps only; ±0.6 kcal/mol)

# C[C@@H]1CC(=S)O[C@H]1C

| product | reaction energy (kcal/mol) |
|---|---|
| C=CC(C)CC(=O)S | 10.5 |
| CC(=O)C(C)CC=S | 11.7 |

# C=C(C)CC(F)N=O

| product | reaction energy (kcal/mol) |
|---|---|
| C=C(C)CO/N=C\F | -5.2 |
| C=C1CONC(F)C1 | -14.8 |
| CC1(C)CC(F)=NO1 | -29.8 |
| CC1CON=C(F)C1 | -26.0 |
| C=C(C)C/C(F)=N\O | -17.9 |
| C=C(C)/C=C/N=O.F | 5.0 |

# C#CCBCP(C)C

| product | reaction energy (kcal/mol) |
|---|---|
| C#CCBC.C=PC | 32.0 |
| C=C1CB1CP(C)C | 5.6 |
| C#CCB(C)P(C)C | -8.2 |
| CP(C)C/C=C1/BC1 | 14.0 |